Calculated reactions (electronic energies, gas phase; relative to separate molecules; ±0.7 kcal/mol)

{
 "reactant": "C1=CC(c2ccco2)CC1.[SiH4]",
 "reactions_kcal_mol": [
  {
   "product": "[SiH3][C@]1([C@H]2C=CCC2)C=CCO1",
   "barrier": 37.4,
   "type": "addition"
  },
  {
   "product": "[SiH3][C@H]1C=C[C@H]([C@H]2C=CCC2)O1",
   "barrier": 38.9,
   "type": "addition"
  }
 ]
}


{
 "reactant": "CC/C(CSS)=N/C=S",
 "reactions_kcal_mol": [
  {
   "product": "CCC1(CSS)N=CS1",
   "barrier": 20.9,
   "type": "ring closure (ring of 4)"
  },
  {
   "product": "CCC1(NC=S)CS1=S",
   "barrier": 21.4
  },
  {
   "product": "CCC(=C\\SS)/N=C\\S",
   "barrier": 27.0,
   "type": "[1,5] hydrogen shift"
  },
  {
   "product": "CCC(=C/SS)/N=C\\S",
   "barrier": 28.2,
   "type": "[1,5] hydrogen shift"
  },
  {
   "product": "C=C(CC)/N=C\\SSS",
   "barrier": 36.6,
   "type": "[1,5] shift of a group"
  },
  {
   "product": "S/C=N\\C1(CSS)CC1",
   "barrier": 42.3
  }
 ]
}


{
 "reactant": "B[C@H](C)[C@](C)(OC)C(=O)S",
 "reactions_kcal_mol": [
  {
   "product": "CBCC(C)(OC)C(=O)S",
   "barrier": 43.0
  },
  {
   "product": "CCC1(C)OC[BH2-]OC1=[SH+]",
   "barrier": 44.6
  }
 ]
}